Calculated reaction path (gas phase, no zero-point energy; machine-learned potential, ±2 kJ/mol)

CC/C(=C\O)PO → CC/C(CO)=P\O ([1,3] hydrogen shift)

Start (Å)
C -0.808 1.379 1.213
C 0.400 0.844 0.446
C 0.124 -0.487 -0.209
C 0.370 -1.656 0.402
O 0.875 -1.817 1.650
P -0.694 -0.469 -1.809
O 0.592 -0.262 -2.834
H -0.600 2.357 1.646
H -1.089 0.700 2.018
H -1.665 1.474 0.548
H 0.694 1.561 -0.324
H 1.267 0.773 1.110
H 0.182 -2.610 -0.067
H 1.027 -0.951 2.041
H -0.826 -1.874 -1.903
H 0.363 0.387 -3.502

Saddle point (Å), 182 kJ/mol above the start
C -0.235 1.587 1.162
C 0.801 0.768 0.392
C 0.241 -0.444 -0.291
C 0.137 -1.758 0.235
O -0.128 -2.000 1.559
P -0.782 -0.604 -1.649
O 0.018 0.125 -2.900
H 0.217 2.478 1.597
H -0.675 1.010 1.978
H -1.045 1.896 0.504
H 1.255 1.401 -0.371
H 1.603 0.461 1.067
H 0.743 -2.564 -0.157
H -0.626 -1.255 1.906
H -0.723 -2.093 -0.993
H -0.592 0.338 -3.612

Product (Å), -3 kJ/mol from the start
C 0.208 1.500 0.946
C 0.950 0.468 0.094
C 0.045 -0.609 -0.434
C -0.055 -1.903 0.322
O -0.549 -1.720 1.645
P -0.902 -0.515 -1.795
O -0.553 0.986 -2.370
H 0.895 2.266 1.302
H -0.253 1.025 1.810
H -0.570 1.984 0.358
H 1.426 0.979 -0.742
H 1.737 0.001 0.690
H 0.936 -2.337 0.446
H -1.408 -1.297 1.571
H -0.670 -2.627 -0.224
H -1.023 1.144 -3.190

Bond lengths, start to saddle to product (Å; atoms in order): P6–H15 1.41, 1.63, 2.64; C4–H15 2.61, 1.54, 1.10


C/C=C/C(C)=C=C(N)CON → CC1=CC(C)/C1=C(/N)CON (ring closure (ring of 4))

Start (Å)
C 0.369 3.897 -0.908
C 0.201 2.425 -0.725
C -0.481 1.634 -1.558
C -0.666 0.177 -1.390
C -0.967 -0.599 -2.647
C -0.570 -0.414 -0.219
C -0.459 -0.931 0.985
N -1.517 -1.040 1.914
C 0.867 -1.371 1.524
O 0.719 -2.730 1.933
N 1.938 -3.130 2.573
H -0.040 4.444 -0.058
H -0.132 4.242 -1.810
H 1.425 4.164 -0.977
H 0.665 1.974 0.147
H -0.929 2.066 -2.449
H -1.871 -0.212 -3.122
H -0.153 -0.494 -3.364
H -1.110 -1.655 -2.432
H -2.418 -0.909 1.482
H -1.485 -1.929 2.392
H 1.138 -0.769 2.394
H 1.641 -1.283 0.763
H 1.636 -3.480 3.477
H 2.235 -3.942 2.043

Saddle point (Å), 143 kJ/mol above the start
C 0.898 2.869 -0.443
C 0.673 1.582 -1.176
C -0.437 1.361 -2.024
C -0.849 0.047 -1.807
C -1.635 -0.873 -2.690
C -0.261 -0.245 -0.587
C -0.383 -0.643 0.673
N -1.620 -0.966 1.285
C 0.767 -0.617 1.624
O 0.854 -1.912 2.218
N 1.882 -1.869 3.217
H 0.444 2.818 0.548
H 0.411 3.692 -0.970
H 1.953 3.104 -0.317
H 1.521 0.923 -1.295
H -0.947 2.130 -2.592
H -2.632 -0.467 -2.862
H -1.161 -1.002 -3.662
H -1.744 -1.852 -2.228
H -2.352 -1.127 0.610
H -1.527 -1.768 1.891
H 0.594 0.120 2.414
H 1.693 -0.378 1.102
H 1.407 -2.141 4.073
H 2.483 -2.651 2.973

Product (Å), -33 kJ/mol from the start
C 0.826 2.455 -0.540
C 0.703 1.093 -1.202
C -0.278 1.007 -2.365
C -1.100 0.132 -1.741
C -2.371 -0.547 -2.106
C -0.249 0.084 -0.543
C -0.276 -0.532 0.645
N -1.333 -1.339 1.098
C 0.797 -0.321 1.661
O 1.269 -1.613 2.046
N 2.228 -1.435 3.096
H -0.161 2.833 -0.278
H 1.299 3.169 -1.214
H 1.426 2.408 0.370
H 1.688 0.677 -1.426
H -0.301 1.488 -3.332
H -3.167 -0.281 -1.408
H -2.689 -0.270 -3.109
H -2.255 -1.632 -2.076
H -1.954 -1.638 0.365
H -0.996 -2.133 1.622
H 0.403 0.186 2.545
H 1.615 0.266 1.246
H 1.864 -1.996 3.861
H 3.050 -1.924 2.758

Bond lengths, start to saddle to product (Å; atoms in order): C2–C6 2.98, 2.14, 1.54


C#CC(C)(O)COC → C#CC(=C)COC.O (loss of water)

Start (Å)
C 3.059 0.261 1.124
C 1.976 0.478 0.647
C 0.630 0.710 0.108
C -0.187 1.561 1.074
O 0.774 1.376 -1.140
C -0.032 -0.645 -0.133
O -1.256 -0.393 -0.788
C -1.895 -1.585 -1.187
H 4.023 0.083 1.533
H -1.192 1.693 0.680
H 0.290 2.533 1.183
H -0.246 1.082 2.051
H -0.074 1.270 -1.586
H -0.196 -1.164 0.817
H 0.620 -1.255 -0.766
H -2.136 -2.209 -0.323
H -2.813 -1.305 -1.695
H -1.262 -2.158 -1.871

Saddle point (Å), 300 kJ/mol above the start
C 3.058 -0.056 1.284
C 1.936 0.209 0.929
C 0.576 0.466 0.552
C -0.172 1.451 1.264
O 0.829 1.625 -0.928
C -0.094 -0.699 -0.130
O -1.264 -0.259 -0.769
C -1.978 -1.339 -1.334
H 4.049 -0.274 1.593
H -1.243 1.307 1.300
H 0.184 2.077 0.065
H 0.303 1.898 2.124
H 0.154 1.363 -1.570
H -0.330 -1.436 0.649
H 0.593 -1.163 -0.845
H -2.297 -2.044 -0.562
H -2.852 -0.924 -1.826
H -1.368 -1.873 -2.069

Product (Å), 30 kJ/mol from the start
C 2.774 -0.561 2.215
C 1.731 -0.173 1.748
C 0.494 0.225 1.150
C -0.139 1.349 1.502
O 0.057 1.662 -2.270
C -0.023 -0.720 0.100
O -1.190 -0.196 -0.487
C -1.703 -1.072 -1.476
H 3.694 -0.885 2.638
H -1.076 1.614 1.039
H 0.631 2.286 -1.823
H 0.274 1.996 2.259
H -0.434 1.231 -1.560
H -0.229 -1.694 0.558
H 0.751 -0.870 -0.662
H -2.001 -2.024 -1.032
H -2.569 -0.586 -1.914
H -0.958 -1.252 -2.256

Bond lengths, start to saddle to product (Å; atoms in order): C3–O5 1.42, 1.90, 3.74; C4–H11 1.09, 1.40, 3.54; O5–H11 2.64, 1.27, 0.96